Substituent effects on [R]C1CC(=O)NC1=O ([1,3] hydrogen shift), calculated (gas phase, electronic energies; closed-shell steps only; lowest routes found; ±0.03 eV)

R = silyl: O=C1CC([SiH3])C(=O)N1 → O=C1NC(O)=CC1[SiH3]

barrier, reaction energy (eV)
R = bromo, 3.37, 0.97
R = silyl, 3.37, 1.00
R = fluoro, 3.38, 1.02
R = chloro, 3.39, 1.00
R = cyano, 3.40, 1.00
R = trifluoromethyl, 3.41, 1.02
R = trifluoromethoxy, 3.41, 1.01
R = allyl, 3.43, 1.09
R = fluoromethyl, 3.44, 1.07
R = methyl, 3.44, 1.08
R = vinyl, 3.45, 1.06
R = methoxy, 3.45, 1.08
R = amino, 3.46, 1.13
R = ethynyl, 3.46, 1.07
R = hydroxymethyl, 3.47, 1.04
R = 2-hydroxyethyl, 3.47, 1.04
R = 2-oxopropyl, 3.47, 1.08
R = methylsulfonyl, 3.48, 0.99
R = hydroxy, 3.49, 1.09
R = aminomethyl, 3.49, 1.11
R = difluoromethyl, 3.50, 1.05
R = methoxymethyl, 3.51, 1.11
R = dihydroxyboryl, 3.52, 1.04
R = formyl, 3.53, 1.07
R = acetyl, 3.53, 1.10